Isomers by computed energy, kcal/mol (gas phase, no zero-point energy; best shapes found)

CC1(CCl)NCCCC1=N  0.0
CCCNC(C)(C#N)CCl  3.6 ± 0.7
C/C(=C\Cl)C(=N)CCCN  13.3 ± 0.7
C=C(CCl)C(=N)CCCN  14.7 ± 0.7
C[C@]1(CCl)N2CCC[C@@]21N  15.1 ± 0.7
C/C(CCl)=N/CCCC=N  15.7 ± 0.7

CC(F)O[SiH](N)N  0.0
CC[Si](N)(F)ON  9.4 ± 0.5
C[C@H](F)[Si@H](N)ON  70.6 ± 0.5
C[C@H](F)[Si@H](N)NO  84.5 ± 0.5

NCO  0.0
CON  42.3 ± 0.2
C[NH2+][O-]  57.0 ± 0.2

C=C(C#CC)CN(O)C(C)=S  0.0
C#CC1=C(C)CN(O)C(C)S1  0.9 ± 0.8
C=C=C1SC(C)N(O)CC1=C  4.4 ± 0.8
C=CC(=S)C(=C)CN(O)C=C  9.2 ± 0.8
C=C=C(S)C(=C)C/[N+]([O-])=C/C  17.5 ± 0.8

C=C=C=C(F)C#N  0.0
N#CC1=C2CC12F  24.9 ± 0.5
N#CC12CC1=C2F  32.8 ± 0.6
N#CC1(F)C2=C1C2  58.1 ± 0.5

CCC(C)C(C)(C)C=O  0.0
CCC(C)/C(C)=C/OC  18.0 ± 0.4
CCC(C)/C=C(\C)OC  20.4 ± 0.4